Calculated barriers (gas phase, electronic energies; ±3 kJ/mol)

reactant: CC(=[S:1])[N:2](C)[C:3]1(F)[CH2:4][CH2:5]1
product: C/C([S:1][CH2:5][C:3](F)=[CH2:4])=[N:2]\C
bonds: broken N2-C3, C4-C5; formed S1-C5
barrier: 183 kJ/mol

reactant: CN([C:1](C)=S)[C:2]1(F)C[CH2:3]1
product: C[N+]1=[C:2](F)C[CH2:3][C:1]1(C)[S-]
bonds: broken C2-C3; formed C1-C3
barrier: 260 kJ/mol

reactant: CC(=S)N(C)[C:1]1([F:2])C[CH2:3]1
product: CC(=S)N(C)[C:1]1=[CH:3]C1.[FH:2]
bonds: broken C1-F2, C3-H4; formed F2-H4
barrier: 263 kJ/mol

reactant: C[N:2](C(=S)[CH3:1])C1(F)CC1
product: C[NH+:2](C([S-])=[CH2:1])C1(F)CC1
bonds: broken C1-H3; formed N2-H3
barrier: 305 kJ/mol